Isomers by computed energy, kJ/mol (gas phase, electronic energies; best shapes found; from a machine-learned potential)

CC(=N)/C(=C\N)CCl < C/C(N)=C(/C=N)CCl < C=C(N)/C(=C\N)CCl < CC(=N)C(C=N)CCl
0, 2 ± 2, 38 ± 2, 45 ± 2

C=C[C@@]1(N(C)O)C=CS[C@@H]1O < C=CC(C=O)(CC=S)N(C)O < C=CC(C=O)(/C=C\S)N(C)O
0, 61 ± 3, 70 ± 3

CSC1=C(Br)OC(=S)C1=O < C=[S+]C1=C([O-])C(=S)OC1Br < COC1=C([S-])[O+]=C(Br)C1=S < C=[S+]c1c(Br)oc([S-])c1O
0, 95 ± 3, 132 ± 9, 157 ± 9

CCC(C)/C=N/S < CCC(C)/C=[NH+]/[S-] < CCC(C)CN=S
0, 23 ± 9, 75 ± 9

C[SiH](O)C(C)(C)C < CC(C)(C)C[SiH2]O < CC(C)(C)[SiH2]CO
0, 40 ± 2, 219 ± 2

N=CC[C@@H](N)C[C@@H](O)Cl < O[C@@H](Cl)C[C@H]1CCNN1 < NNCC/C=C/C(O)Cl < OC(Cl)C[C-]1CC[NH2+]N1
0, 56 ± 3, 126 ± 3, 352 ± 3